Calculated reactions and barriers (gas phase, no zero-point energy; products apart, ions in contact; closed-shell steps only)

C1CC([SH:1])[NH:2]CO1 → C1CC([S-:1])[NH2+:2]CO1 ([1,3] hydrogen shift): broken S1–H3; formed N2–H3; barrier 32.8 ± 0.5 kcal/mol, ΔE = +20.9 ± 0.5 kcal/mol

C1C[CH:2]([SH:1])[NH:3]CO1 → C1C[CH:2]=[N:3]CO1.[SH2:1] (loss of hydrogen sulfide): broken S1–C2, N3–H4; formed S1–H4; barrier 42.8 ± 0.5 kcal/mol, ΔE = +16.9 ± 0.5 kcal/mol

SC1CC[O:1][CH2:2][NH:3]1 → SC(CC[OH:1])[N:3]=[CH2:2] (rearrangement): broken O1–C2, N3–H4; formed O1–H4; barrier 66.6 ± 0.5 kcal/mol, ΔE = +12.8 ± 0.5 kcal/mol

C1N[CH:2]([SH:1])[CH2:3]CO1 → C(N[CH:2]=[S:1])OC[CH3:3] (rearrangement): broken S1–H4, C2–C3; formed C3–H4; barrier 74.8 ± 0.5 kcal/mol, ΔE = +3.4 ± 0.5 kcal/mol

SC1NC[O:3][CH2:2][CH2:1]1 → SC(NC[OH:3])[CH:1]=[CH2:2] (rearrangement): broken C1–H4, C2–O3; formed O3–H4; barrier 84.4 ± 0.5 kcal/mol, ΔE = +15.9 ± 0.5 kcal/mol

C1C[CH:2]([SH:1])[NH:4][CH2:3]O1 → C(C[CH:2]=[NH:4])[O+]=[CH2:3].[SH-:1] (fragmentation): broken S1–C2, C3–N4; barrier 93.1 ± 2.1 kcal/mol, ΔE = +87.3 ± 2.1 kcal/mol

S=C1C[CH2:1][O:2][CH:3]1[Br:4] → S=C(C[CH2:1][Br:4])[CH:3]=[O:2] (rearrangement): broken C1–O2, C3–Br4; formed C1–Br4; barrier 59.7 ± 0.6 kcal/mol, ΔE = +1.8 ± 0.5 kcal/mol

BrC1OC[CH2:2]C1=[S:1] → BrC1OC[CH:2]=C1[SH:1] ([1,3] hydrogen shift): broken C2–H3; formed S1–H3; barrier 63.5 ± 0.5 kcal/mol, ΔE = +0.9 ± 0.5 kcal/mol

Br[CH:2]1OCCC1=[S:1] → Br[C:2]1=C([SH:1])CCO1 ([1,3] hydrogen shift): broken C2–H3; formed S1–H3; barrier 71.7 ± 0.5 kcal/mol, ΔE = +6.1 ± 0.5 kcal/mol

S=[C:1]1C[CH2:2]OC1Br → [S-][C@H:1]1C[CH:2]=[O+][C@H]1Br (hydrogen shift): broken C2–H3; formed C1–H3; barrier 72.1 ± 0.5 kcal/mol, ΔE = +51.1 ± 2.1 kcal/mol

S=C1C[CH2:1][O:2][CH:3]1Br → S=C(C[CH3:1])[C:3](Br)=[O:2] (rearrangement): broken C1–O2, C3–H4; formed C1–H4; barrier 86.3 ± 2.1 kcal/mol, ΔE = -4.4 ± 0.5 kcal/mol

CCO[C@:1]1(CO)[O:2][C@@:3](C)(N)[O:4]1 → CCO[C:1](CO)=[O:2].C[C:3](N)=[O:4] (retro-[2+2] cycloaddition): broken C1–O4, O2–C3; barrier 20.5 ± 0.8 kcal/mol, ΔE = -23.4 ± 0.8 kcal/mol

BrC/C=C/NC([CH3:1])=[O:2] → BrC/C=C/NC(=[CH2:1])[OH:2] ([1,3] hydrogen shift): broken C1–H3; formed O2–H3; barrier 68.1 ± 0.6 kcal/mol, ΔE = +24.7 ± 0.6 kcal/mol

CC(=O)[NH:2]/C=[CH:1]/CBr → CC(=O)/[N:2]=C/[CH2:1]CBr ([1,3] hydrogen shift): broken N2–H3; formed C1–H3; barrier 73.3 ± 0.6 kcal/mol, ΔE = +7.9 ± 0.6 kcal/mol

O=[C:3]([NH:2]/C=[CH:1]/CBr)[CH3:4] → BrC[CH2:1]C=[NH:2].O=[C:3]=[CH2:4] (loss of ketene): broken N2–C3, C4–H5; formed C1–H5; barrier 83.3 ± 0.6 kcal/mol, ΔE = +39.1 ± 0.6 kcal/mol

O=[C:2]([NH:1]/C=C/CBr)[CH3:3] → O=[C:2]=[N:1]/C=C/CBr.[CH4:3] (loss of methane): broken N1–H4, C2–C3; formed C3–H4; barrier 86.4 ± 0.6 kcal/mol, ΔE = +17.6 ± 0.6 kcal/mol